Computed reactions, easiest found (gas phase, no zero-point energy; products apart; closed-shell steps only; ±0.6 kcal/mol)

CC[C@@]1(OC)OC[C@H]1NC

| product | barrier (kcal/mol) | reaction energy (kcal/mol) |
|---|---|---|
| C=O.CC/C(=C\NC)OC | 60.0 | 17.6 |
| C=CNC.CCC(=O)OC | 61.4 | -16.4 |
| CCC(=O)C(COC)NC | 72.2 | -14.3 |


COC(=C=C(C)CO)C(C)C

| product | barrier (kcal/mol) | reaction energy (kcal/mol) |
|---|---|---|
| C=O.CC#CC(OC)C(C)C | 47.4 | 23.5 |
| C=O.CC(C)C#CC(C)CO | 53.1 | 13.4 |
| CO[C@@]1(C(C)C)C=C(C)[C@H]1O | 133.1 | -5.9 |


OC(O)[C@@H](O)C[C@@H](S)Cl

| product | barrier (kcal/mol) | reaction energy (kcal/mol) |
|---|---|---|
| Cl.OC(O)C(O)CC=S | 36.9 | 16.2 |
| O.O=C[C@@H](O)C[C@@H](S)Cl | 48.8 | 14.1 |


C[SiH2]CC(=S)N=C=O

| product | barrier (kcal/mol) | reaction energy (kcal/mol) |
|---|---|---|
| C[SiH2]CC1=NC(=O)S1 | 12.6 | 10.1 |
| C[SiH2]/C=C(\S)N=C=O | 56.3 | 9.1 |
| C[SiH2]C=C=S.N#CO | 56.5 | 45.1 |
| C[SiH]1C/C(=N/C=O)S1 | 57.8 | -10.0 |
| C[SiH2]C1S/C1=N/C=O | 60.1 | 27.3 |
| O=C1C[SiH2]CC(S)=N1 | 69.2 | -1.2 |